Computed reactant, transition state and product (gas phase, electronic energies; ±3 kJ/mol)

CCC(O)=C=S → CCC([O-])=C=[SH+] ([1,4] hydrogen shift)

Reactant (Å):
C -0.6 1.4 0.1
C 0.0 0.3 0.8
C 0.6 -0.8 -0.1
O 1.6 -0.3 -0.9
C 0.1 -2.0 -0.2
S -0.5 -3.4 -0.3
H 0.0 1.9 -0.6
H -1.5 1.1 -0.5
H -1.0 2.2 0.8
H 0.9 0.6 1.4
H -0.7 -0.2 1.5
H 1.8 -1.0 -1.5

Transition state (Å), 177 kJ/mol above it:
C -0.6 1.5 0.1
C 0.1 0.4 0.8
C 0.4 -0.7 -0.1
O 1.4 -0.7 -0.8
C -0.6 -1.8 -0.3
S 0.3 -3.1 -0.8
H 0.0 1.9 -0.7
H -1.5 1.2 -0.3
H -0.8 2.3 0.8
H 1.1 0.8 1.2
H -0.5 0.0 1.6
H 1.4 -2.0 -1.0

Product (Å), at 103 kJ/mol:
C -0.7 1.6 0.3
C 0.2 0.4 0.6
C 0.5 -0.5 -0.6
O 1.3 -0.1 -1.4
C -0.4 -1.6 -0.8
S 0.2 -3.1 -0.5
H -0.2 2.2 -0.5
H -1.6 1.2 -0.1
H -0.9 2.2 1.2
H 1.1 0.7 1.0
H -0.3 -0.2 1.4
H 1.5 -2.9 -0.2

Bond lengths, start to saddle to product (Å; atoms in order): O4–H12 0.96, 1.27, 3.10; S6–H12 3.60, 1.65, 1.37


CC/C(C#CC(F)N=O)=C/N → CCC(=C=CC(F)N=O)C=N ([1,5] hydrogen shift)

Reactant (Å):
C 0.5 1.2 2.5
C -0.1 -0.1 2.1
C 0.3 -0.6 0.8
C -0.1 0.1 -0.4
C -0.5 0.7 -1.4
C -0.9 1.4 -2.6
F 0.1 1.8 -3.3
N -1.6 0.3 -3.4
O -2.8 0.4 -3.3
C 1.0 -1.8 0.6
N 1.5 -2.2 -0.6
H 1.6 1.2 2.4
H 0.2 1.6 3.4
H 0.1 2.0 1.7
H -1.2 -0.1 2.2
H 0.2 -0.9 2.9
H -1.6 2.2 -2.4
H 1.3 -2.3 1.4
H 1.0 -1.8 -1.4
H 1.6 -3.2 -0.7

Transition state (Å), 187 kJ/mol above it:
C 0.6 1.4 2.8
C -0.0 0.1 2.3
C 0.2 -0.2 0.9
C -0.5 0.2 -0.2
C -0.7 -0.1 -1.4
C -0.7 0.7 -2.7
F 0.6 0.9 -3.1
N -1.3 -0.2 -3.8
O -2.4 0.1 -4.0
C 1.0 -1.4 0.4
N 1.0 -1.8 -0.8
H 1.7 1.3 2.6
H 0.4 1.6 3.8
H 0.2 2.2 2.2
H -1.1 0.1 2.5
H 0.3 -0.8 2.9
H -1.3 1.6 -2.6
H 1.4 -1.9 1.2
H -0.2 -1.2 -1.4
H 1.4 -2.7 -0.9

Product (Å), at 15 kJ/mol:
C 1.2 1.1 2.2
C 0.2 0.0 2.0
C 0.2 -0.6 0.7
C -0.7 -0.4 -0.2
C -1.6 -0.1 -1.1
C -1.4 1.0 -2.1
F -0.3 1.7 -1.8
N -1.2 0.4 -3.5
O -2.2 -0.0 -3.9
C 1.3 -1.5 0.4
N 1.5 -2.1 -0.7
H 2.2 0.7 2.0
H 1.2 1.6 3.1
H 1.0 1.9 1.4
H -0.8 0.4 2.2
H 0.3 -0.7 2.8
H -2.3 1.6 -2.2
H 2.0 -1.7 1.3
H -2.5 -0.8 -1.3
H 2.3 -2.7 -0.7

Changing bonds at start, saddle and product (Å; atoms numbered as listed): N11–H19 1.01, 1.46, 4.25; C5–H19 2.96, 1.28, 1.08


CCCC1NS1 → CCC/C=[NH+]/[S-] (ring opening)

Reactant (Å):
C 0.8 -1.9 -0.7
C 0.1 -0.5 -0.8
C -0.1 0.1 0.5
C -0.9 1.4 0.4
N -0.9 2.4 1.4
S 0.0 2.9 -0.1
H 1.8 -1.8 -0.1
H 0.2 -2.6 -0.1
H 1.1 -2.3 -1.7
H 0.8 0.1 -1.4
H -0.8 -0.7 -1.4
H -0.7 -0.6 1.1
H 0.8 0.3 1.0
H -1.9 1.3 -0.1
H -0.1 2.1 2.1

Transition state (Å), 113 kJ/mol above it:
C 0.8 -2.0 -0.6
C 0.1 -0.6 -0.8
C -0.2 0.0 0.6
C -0.9 1.3 0.4
N -0.6 2.4 1.1
S -0.1 3.5 -0.3
H 1.7 -1.9 -0.0
H 0.2 -2.7 0.0
H 1.0 -2.4 -1.5
H 0.8 0.0 -1.3
H -0.8 -0.8 -1.3
H -0.9 -0.6 1.1
H 0.7 0.1 1.2
H -1.6 1.5 -0.3
H 0.1 2.3 1.8

Product (Å), at -3 kJ/mol:
C 0.7 -2.1 -0.3
C 0.2 -0.8 -0.7
C -0.2 0.1 0.5
C -0.8 1.4 0.1
N -0.2 2.5 0.5
S -0.6 4.1 0.1
H 1.5 -2.1 0.4
H -0.1 -2.7 0.3
H 0.9 -2.7 -1.1
H 0.9 -0.2 -1.2
H -0.7 -0.9 -1.4
H -1.0 -0.5 1.1
H 0.6 0.2 1.2
H -1.6 1.5 -0.5
H 0.6 2.4 1.1

Bond lengths, start to saddle to product (Å; atoms in order): C4–S6 1.79, 2.37, 2.71